Calculated relative energies of isomers, kJ/mol (gas phase, electronic energies; best shapes found; ±2 kJ/mol)

CN(C)C(=O)CBr  0
CN(C)CC(=O)Br  43
CN(CBr)CC=O  72
CN(C)/C=C(/O)Br  140